Computed reactions and their energies (electronic energies, gas phase; relative to separate molecules; ±0.6 kcal/mol)

Start: C#[N+][O-].N#C/C=C/CCl

| product | reaction energy (kcal/mol) |
|---|---|
| N#C[C@@H]1C=NO[C@H]1CCl | -42.1 |
| N#C[C@@H]1ON=C[C@H]1CCl | -39.6 |
| ClC/C=C/c1ncno1 | -55.0 |
| [O-]/N=C/[N+]#C/C=C/CCl | 21.9 |
| N#C/C=C/CO/N=C\Cl | -24.1 |